Calculated relative energies of isomers, kcal/mol (gas phase, no zero-point energy; best shapes found; ±0.7 kcal/mol)

isomer,energy
CCC1C=C(C)N=C1OC,0.0
CCc1cc(C)[nH]c1OC,1.8
CCC1=CC(C)=NC1OC,8.1
CCC1(OC)C=NC(C)=C1,16.4

isomer,energy
O=C(F)NCl,0.0
O=C(Cl)NF,30.9
FC1(Cl)NO1,42.4